[R]C=C=C with methanethiol (addition): calculated barriers for 9 substituents R (gas phase, no zero-point energy; relative to separate molecules; lowest routes found)

R = trifluoromethoxy: C=C=COC(F)(F)F.CS → C=C(COC(F)(F)F)SC

barrier, kJ/mol
C=C=Cc1ccccc1.CS → C=C(Cc1ccccc1)SC: 179 ± 3
C=C=CCO.CS → C=C(CCO)SC: 197 ± 2
C=C=C.CS → C=C(C)SC: 198 ± 2
C=C=CCC.CS → C=C(CCC)SC: 200 ± 2
C=C=CS.CS → C=C(CS)SC: 205 ± 2
C=C=CCl.CS → C=C(CCl)SC: 210 ± 2
C=C=COC(F)(F)F.CS → C=C(COC(F)(F)F)SC: 213 ± 3
C=C=CCOC.CS → C=C(CCOC)SC: 216 ± 2
C=C=CCc1ccccc1.CS → C=C(CCc1ccccc1)SC: 226 ± 4